Loss of ethylene, calculated barrier and reaction energy (gas phase, no zero-point energy; products apart; closed-shell steps only; machine-learned potential)

barrier, reaction energy in kcal/mol
CCP1C=C(O)C=CN1O>>C=C.OC1=C[CH-][N+](O)=PC1  56.1 ± 0.8  40.0 ± 0.7
CC#CC(C)(CC)CCOC>>C=C.CC=C=C(C)CCOC  59.6 ± 0.5  27.1 ± 0.5
CCN1C(F)=NCP1O>>C=C.OP1CNC(F)=N1  64.2 ± 0.6  24.2 ± 0.6
CCC(Br)C(=O)C(C)C>>C=C.CC(C)/C(O)=C/Br  67.7 ± 0.6  36.0 ± 0.6
CCSP1CO1>>C=C.SP1CO1  73.6 ± 0.4  27.4 ± 0.4
C=CC(O)OCC>>C=C.CCOC=O  82.4 ± 0.3  1.4 ± 0.3